Computed reactions and their energies (gas phase, electronic energies; reactants and products apart)

{
 "reactant": "C=CC=C.c1coc(-c2ccncc2)c1",
 "reactions_ev": [
  {
   "product": "C1=CC[C@H]2C(c3ccco3)=CC=N[C@H]2C1",
   "reaction_energy": -0.62,
   "error": 0.05,
   "type": "[4+2] cycloaddition"
  }
 ]
}

{
 "reactant": "C=CC=C.Fc1ccco1",
 "reactions_ev": [
  {
   "product": "C=C[C@@H]1C[C@@H]2C=C[C@@]1(F)O2",
   "reaction_energy": -0.75,
   "error": 0.03,
   "type": "[4+2] cycloaddition"
  },
  {
   "product": "F[C@@]12CC=CC[C@@H]1C=CO2",
   "reaction_energy": -1.61,
   "error": 0.03,
   "type": "[4+2] cycloaddition"
  },
  {
   "product": "FC1=C[C@@H]2CC=CC[C@@H]2O1",
   "reaction_energy": -1.28,
   "error": 0.03,
   "type": "[4+2] cycloaddition"
  },
  {
   "product": "C=CC(=C)[C@@H]1C=C[C@@H](F)O1",
   "reaction_energy": -0.69,
   "error": 0.03,
   "type": "addition"
  }
 ]
}

{
 "reactant": "C=CC=C.COc1ccco1",
 "reactions_ev": [
  {
   "product": "C=C[C@@H]1C[C@@]2(OC)C=C[C@@H]1O2",
   "reaction_energy": -0.53,
   "error": 0.02,
   "type": "[4+2] cycloaddition"
  },
  {
   "product": "COC1=C[C@@H]2CC=CC[C@@H]2O1",
   "reaction_energy": -1.22,
   "error": 0.02,
   "type": "[4+2] cycloaddition"
  },
  {
   "product": "C/C=C\\CCOc1ccco1",
   "reaction_energy": -1.01,
   "error": 0.02,
   "type": "addition"
  },
  {
   "product": "C=CC(=C)[C@@H]1C=C[C@@H](OC)O1",
   "reaction_energy": -0.42,
   "error": 0.02,
   "type": "addition"
  }
 ]
}

{
 "reactant": "C=CC=C.CS(=O)c1ccco1",
 "reactions_ev": [
  {
   "product": "C=CC1CC2C=CC1(S(C)=O)O2",
   "reaction_energy": -0.58,
   "error": 0.04,
   "type": "[4+2] cycloaddition"
  },
  {
   "product": "C=CCC=O.CSc1ccco1",
   "reaction_energy": -1.02,
   "error": 0.04
  },
  {
   "product": "C/C=C/Cc1ccoc1S(C)=O",
   "reaction_energy": -1.07,
   "error": 0.04,
   "type": "addition"
  }
 ]
}

{
 "reactant": "C=CC=C.Oc1ccco1",
 "reactions_ev": [
  {
   "product": "C/C=C/CC1C=CC(=O)O1",
   "reaction_energy": -1.67,
   "error": 0.02,
   "type": "addition"
  },
  {
   "product": "C=C[C@@H]1C[C@@H]2C=C[C@@]1(O)O2",
   "reaction_energy": -0.62,
   "error": 0.02,
   "type": "[4+2] cycloaddition"
  },
  {
   "product": "C=CCCC1C=COC1=O",
   "reaction_energy": -1.36,
   "error": 0.02,
   "type": "addition"
  },
  {
   "product": "O[C@@]12CC=CC[C@@H]1C=CO2",
   "reaction_energy": -1.35,
   "error": 0.02,
   "type": "[4+2] cycloaddition"
  },
  {
   "product": "OC1=C[C@@H]2CC=CC[C@@H]2O1",
   "reaction_energy": -1.28,
   "error": 0.02,
   "type": "[4+2] cycloaddition"
  },
  {
   "product": "C=CCCOc1ccco1",
   "reaction_energy": -0.53,
   "error": 0.02,
   "type": "addition"
  },
  {
   "product": "C=CC(=C)[C@@H]1C=C[C@@H](O)O1",
   "reaction_energy": -0.42,
   "error": 0.02,
   "type": "addition"
  }
 ]
}

{
 "reactant": "C=C/C=C\\OC.Oc1ccco1",
 "reactions_ev": [
  {
   "product": "CO/C=C\\CCC1C=COC1=O",
   "reaction_energy": -1.42,
   "error": 0.02,
   "type": "addition"
  },
  {
   "product": "C=CCC(OC)Oc1ccco1",
   "reaction_energy": -0.64,
   "error": 0.02,
   "type": "addition"
  },
  {
   "product": "C/C=C\\C(OC)c1coc(O)c1",
   "reaction_energy": -0.83,
   "error": 0.02,
   "type": "addition"
  }
 ]
}

{
 "reactant": "C=C/C=C\\OC.ClCc1ccco1",
 "reactions_ev": [
  {
   "product": "CO/C=C\\[C@@H]1C[C@@H]2C=C[C@@]1(CCl)O2",
   "reaction_energy": -0.5,
   "error": 0.04,
   "type": "[4+2] cycloaddition"
  }
 ]
}

{
 "reactant": "C=C/C=C/OC.O=C(O)c1ccco1",
 "reactions_ev": [
  {
   "product": "CO[C@@H]1C=CC[C@H]2C=CO[C@]21C(=O)O",
   "reaction_energy": -0.81,
   "error": 0.02,
   "type": "[4+2] cycloaddition"
  }
 ]
}